Easiest reactions found, calculated (electronic energies, gas phase; products apart; ±2 kJ/mol)

{"reactant": "CCSN(C)C=O", "reactions_kj_mol": [{"product": "C/N=C/O.CC=S", "barrier": 205, "reaction_energy": 103}, {"product": "C/N=C\\O.CC=S", "barrier": 250, "reaction_energy": 118}, {"product": "CCS/N=C/OC", "barrier": 294, "reaction_energy": 71, "type": "[1,3] shift of a group"}, {"product": "CC=S.CNC=O", "barrier": 296, "reaction_energy": 55}, {"product": "CCSNC.[C-]#[O+]", "barrier": 348, "reaction_energy": 67, "type": "loss of carbon monoxide"}]}


{"reactant": "CN1NCN/C1=C\\O", "reactions_kj_mol": [{"product": "C/N=C(/N)C=O.C=N", "barrier": 218, "reaction_energy": -29}, {"product": "C=N/C(=C\\O)N(C)N", "barrier": 263, "reaction_energy": 32}, {"product": "C=NN(C)C(=N)CO", "barrier": 269, "reaction_energy": -37}, {"product": "CN1NCN=C1C=O.[H][H]", "barrier": 287, "reaction_energy": 65, "type": "loss of hydrogen"}, {"product": "C=NN(C)/C(N)=C/O", "barrier": 289, "reaction_energy": 8}, {"product": "C=N/C(=C/O)NCN", "barrier": 307, "reaction_energy": -52}]}